Isomers by computed energy, kJ/mol (electronic energies, gas phase; best shapes found; ±3 kJ/mol)

isomer,energy
N=C=C1C=CCC(O)C1,0
N=C=C1C[C@H]2CC[C@@H]1O2,17
N=C=C1C[C@H]2C[C@@H](C1)O2,74
C=CCC(=C=N)CC=O,79
C1=N[C@@]12C[C@@H]1C[C@H](C2)O1,137

isomer,energy
O=CCC(=S)C=C=NO,0
O/C=C/C(=S)C=C=NO,6
ON=C=CC1=CC(O)S1,43